Calculated reactions and barriers (gas phase, no zero-point energy; products apart; machine-learned potential)

CC[C@]1(C)C[CH2:1][C@:2]1(F)[Br:3]>>CCC1(C)C[CH:1]=[C:2]1F.[BrH:3]
broken C1-H4, C2-Br3; formed Br3-H4
activation energy 218 ± 3 kJ/mol, energy change 107 ± 3 kJ/mol

CC[C@@:1]1([CH3:2])[C@@](F)(Br)C[CH2:3]1>>CC[C:1](C(F)(Br)C[CH3:3])=[CH2:2]
broken C1-C3, C2-H4; formed C3-H4
activation energy 276 ± 9 kJ/mol, energy change -5 ± 3 kJ/mol

C[CH2:1][C@:2]1(C)CC[C@:3]1(F)Br>>C/[CH:1]=[C:2](/C)CC[CH:3](F)Br
broken C1-H4, C2-C3; formed C3-H4
activation energy 375 ± 3 kJ/mol, energy change -4 ± 3 kJ/mol

---

C[PH:1]N(N)CC1=[C:2](C)[S:3]1>>C[P:1]1N(N)CC(=[S:3])[CH:2]1C
broken P1-H4, C2-S3; formed P1-C2, C2-H4
activation energy 110 ± 3 kJ/mol, energy change -202 ± 3 kJ/mol

CC1=C(CN([PH:1]C)[NH2:2])S1>>CC1=C(CN([P-:1]C)[NH3+:2])S1
broken P1-H3; formed N2-H3
activation energy 211 ± 3 kJ/mol, energy change 187 ± 3 kJ/mol

CPN([NH2:1])[CH2:2][C:3]1=C(C)[S:4]1>>CPN([NH3+:1])[CH:2]=[C:3]=C(C)[S-:4]
broken C2-H5, C3-S4; formed N1-H5
activation energy 211 ± 3 kJ/mol, energy change 52 ± 3 kJ/mol

CC1=C(C[N:2]([PH:1]C)[NH2:3])S1>>CC1=C(C/[N:2]=[P:1]/C)S1.[NH3:3]
broken P1-H4, N2-N3; formed N3-H4
activation energy 227 ± 3 kJ/mol, energy change -26 ± 3 kJ/mol